Calculated relative energies of isomers, kJ/mol (gas phase, no zero-point energy; best shapes found; machine-learned potential)

isomer,energy
C=NCCC(=N)O,0
CN1CCC(=O)N1,19 ± 2
CN1CCC(O)=N1,42 ± 2
CN1CC=C(O)N1,119 ± 2
CN(N)CC=C=O,153 ± 2
C[NH+]1CC=C([O-])N1,209 ± 2
CN1[CH-]CC(=O)[NH2+]1,374 ± 2

---

isomer,energy
C/C(F)=N/CCC(N)=O,0
CC(N)(F)N1CCC1=O,34 ± 3
CC(N)(F)N1CC=C1O,154 ± 3

---

isomer,energy
CNC(=O)C(C)N,0
C=N[C@H](O)[C@H](C)N,101 ± 2
C/C(N)=C\N(C)O,257 ± 2
C[C@H](N)[C@H]1ON1C,283 ± 2

---

isomer,energy
CC(=N)C1NCCC1=O,0
C/C(N)=C/N1CCC1=O,7 ± 3
CC(=N)CN1CCC1=O,19 ± 3
CCC(=O)/N=C\C(C)=N,31 ± 3
C/C(N)=C/N1CC=C1O,150 ± 3

---

isomer,energy
OC(S)NSC1=CC1,0
ONC(S)SC1=CC1,117 ± 2
ONC1S[S+]1[C-]1CC1,161 ± 2
O[NH2+]C([S-])SC1=CC1,176 ± 2

---

isomer,energy
C=C1CC1C=O,0
C=C1C=CC1O,7 ± 1
C=C1C[C@H]2O[C@@H]12,66 ± 1
C1=C2COC1C2,302 ± 1

---

isomer,energy
C[C@H]1CNS[C@H](F)C1,0
CC1CC(F)[NH+]([S-])C1,62 ± 2
C=NSC(F)CCC,76 ± 2
C[C-]1C[NH2+]SC(F)C1,343 ± 2

---

isomer,energy
CN1CCNC(=S)C1,0
CN1CCN=C(S)C1,44 ± 2
CN(C)CCN=C=S,52 ± 2
C[NH+]1CC=N[C-](S)C1,271 ± 3

---

isomer,energy
CC1=C[C@](N)(CN)N[C@H](C)C1,0
C=C1CN(CC)C(N)(CN)C1,61 ± 3
C=C(C)CC(N)(CN)/N=C/C,67 ± 3

---

isomer,energy
C/C=C(O)/C(C)=C(\C)N,0
CC1=C(O)[C@H](C)[C@@]1(C)N,35 ± 3
C[C@H]1C(=O)[C@@]1(C)[C@H](C)N,82 ± 3